Computed activation energies (electronic energies, gas phase; relative to separate molecules; closed-shell steps only; ±3 kJ/mol)

reactant: FC1=CPC1.[C-]#[N+]NC(=C)C
product: C=C(C)[N-][N+]#CC1(F)CPC1
barrier: 135 kJ/mol

reactant: CCBC(C)(CC)OC
product: BCC.C=C(CC)OC
barrier: 129 kJ/mol

reactant: CCBC(C)(CC)OC
product: CCC(C)(OC)B(C)C
barrier: 239 kJ/mol

reactant: CCBC(C)(CC)OC
product: CCB(OC)C(C)CC
barrier: 378 kJ/mol

reactant: C=NC(F)=C(F)F
product: FC1=NCC1(F)F
barrier: 158 kJ/mol

reactant: CC=C=C(CC)CF
product: C=C.CCC#CCF
barrier: 249 kJ/mol

reactant: CC=C=C(CC)CF
product: C=C(CC)/C(F)=C/C
barrier: 253 kJ/mol

reactant: CC=C=C(CC)CF
product: C=C(C#CC)CC.F
barrier: 274 kJ/mol

reactant: CC=C=C(CC)CF
product: CC1C=C(CF)CC1
barrier: 430 kJ/mol